Calculated reactions, lowest barriers found (gas phase, electronic energies; relative to separate molecules; products apart, ions in contact; closed-shell steps only; machine-learned potential)

C=C=C(N)CNCC
- C=C/C(N)=C/NCC: Ea = 54.9 ± 0.6 kcal/mol   energy change -20.9 ± 0.6 kcal/mol  ([1,3] hydrogen shift)
- C#C[C-](N)C[NH2+]CC: Ea = 59.7 ± 0.6 kcal/mol   energy change +55.7 ± 0.6 kcal/mol  ([1,5] hydrogen shift)
- C=C=C=CNCC.N: Ea = 80.5 ± 0.6 kcal/mol   energy change +19.9 ± 0.6 kcal/mol  (loss of ammonia)
- C.C=C=C(N)CN=C: Ea = 87.2 ± 2.1 kcal/mol   energy change +15.8 ± 0.6 kcal/mol  (loss of methane)
- C=C=C=N.CCNC: Ea = 111.5 ± 0.6 kcal/mol   energy change +31.4 ± 0.6 kcal/mol

C=C(O)N(C)O.OC1=NNCC1
- C=C(O)N(C)O.O=C1CCNN1: Ea = 10.8 ± 0.8 kcal/mol   energy change -7.1 ± 0.8 kcal/mol  (hydrogen shift, carried by another molecule)

C/C=C(\Cl)NN.O=C1ONCS1
- C[C@H](/C(Cl)=N\N)[C@]1(O)ONCS1: Ea = 38.3 ± 0.8 kcal/mol   energy change -9.0 ± 0.8 kcal/mol  (addition)
- C[C@H]1ONCSC(=O)[C@]1(Cl)NN: Ea = 62.3 ± 0.9 kcal/mol   energy change -7.0 ± 0.8 kcal/mol
- C[C@H](O[C@H]1ONCS1)/C(Cl)=N\N: Ea = 62.3 ± 0.9 kcal/mol   energy change +2.6 ± 0.9 kcal/mol  (addition)

C=CCPC.NC(=O)C1=CS1
- C=CCPCC1S/C1=C(\N)O: Ea = 49.6 ± 0.8 kcal/mol   energy change -24.0 ± 0.8 kcal/mol  (addition)

C=C(O)/C(=C\CCl)N=N
- CC(O)=C=CCCl.N#N: Ea = 19.9 ± 0.7 kcal/mol   energy change -41.2 ± 0.6 kcal/mol  (loss of nitrogen)

CCC(F)CN(C)S
- C/C=C\CN(C)S.F: Ea = 64.8 ± 0.6 kcal/mol   energy change +15.4 ± 0.6 kcal/mol  (loss of hydrogen fluoride)
- C=NCC(F)CC.S: Ea = 65.3 ± 2.1 kcal/mol   energy change +6.2 ± 0.6 kcal/mol  (loss of hydrogen sulfide)
- CC/C=C\N(C)S.F: Ea = 66.7 ± 0.6 kcal/mol   energy change +15.4 ± 0.6 kcal/mol  (loss of hydrogen fluoride)

C=CCC(F)(OC)OC#CBr
- C=C/C=C(/F)OC.O=C=CBr: Ea = 34.1 ± 0.8 kcal/mol   energy change -8.7 ± 0.8 kcal/mol
- C=C/C=C(\OC)OC#CBr.F: Ea = 54.1 ± 0.8 kcal/mol   energy change +22.9 ± 0.8 kcal/mol  (loss of hydrogen fluoride)
- C=C/C=C(\F)OC#CBr.CO: Ea = 81.2 ± 0.8 kcal/mol   energy change +32.2 ± 0.8 kcal/mol  (loss of methanol)

C=CCNSC.S=C1NCC1Cl
- CSNC[C@H](C)SC1=NC[C@H]1Cl: Ea = 29.4 ± 0.8 kcal/mol   energy change -16.2 ± 0.8 kcal/mol  (addition)
- CSNCCCSC1=NCC1Cl: Ea = 34.4 ± 0.8 kcal/mol   energy change -14.8 ± 0.8 kcal/mol  (addition)
- CSNCC(C)SC1=C(Cl)CN1: Ea = 36.1 ± 0.8 kcal/mol   energy change -5.6 ± 0.8 kcal/mol  (addition)
- C/C=C\NSC.SC1=NCC1Cl: Ea = 41.4 ± 0.9 kcal/mol   energy change +6.5 ± 0.8 kcal/mol
- CSNC[C@H](C)N1C[C@H](Cl)C1=S: Ea = 52.4 ± 0.8 kcal/mol   energy change -27.1 ± 0.8 kcal/mol  (addition)
- CS[NH+]1CC1C.[S-]C1=NCC1Cl: Ea = 53.1 ± 0.8 kcal/mol   energy change +32.6 ± 0.9 kcal/mol
- CSNCCCN1CC(Cl)C1=S: Ea = 61.2 ± 0.8 kcal/mol   energy change -26.1 ± 0.8 kcal/mol  (addition)

CO[C@H]1CC[C@H]1O
- CCC(C=O)OC: Ea = 70.3 ± 2.0 kcal/mol   energy change -11.1 ± 0.3 kcal/mol
- CO.OC1C=CC1: Ea = 74.3 ± 0.3 kcal/mol   energy change +23.9 ± 0.3 kcal/mol  (loss of methanol)
- COC1C=CC1.O: Ea = 77.8 ± 0.3 kcal/mol   energy change +19.8 ± 0.3 kcal/mol  (loss of water)
- C=[O+][CH-]C(O)CC: Ea = 86.5 ± 0.3 kcal/mol   energy change +45.1 ± 0.3 kcal/mol

N/C=C/C#C/C=C\NO
- N=CC=C=C=CC(N)O: Ea = 34.6 ± 2.1 kcal/mol   energy change -23.9 ± 0.6 kcal/mol  ([1,7] shift of a group)
- N/C=C/C=C=C/C=N/O: Ea = 39.7 ± 0.6 kcal/mol   energy change -10.4 ± 0.6 kcal/mol  ([1,5] hydrogen shift)
- [NH2+]=CC=C=C/C=C\[N-]O: Ea = 46.2 ± 0.6 kcal/mol   energy change +31.5 ± 2.1 kcal/mol  ([1,4] hydrogen shift)
- NC1CC1=C=C/C=N/O: Ea = 69.8 ± 2.1 kcal/mol   energy change +16.2 ± 0.6 kcal/mol
- N=CC=C=C/C=C\NO: Ea = 81.6 ± 0.7 kcal/mol   energy change +1.7 ± 0.6 kcal/mol  ([1,5] hydrogen shift)

C=CC(=N)CCl.N=C=C1NC1=O
- C=C[C@](N)(CCl)[C@]1(C#N)NC1=O: Ea = 5.2 ± 0.8 kcal/mol   energy change -53.4 ± 0.8 kcal/mol  (addition)
- N=C1CC(C(=N)CCl)NC1=C=O: Ea = 15.3 ± 0.9 kcal/mol   energy change -65.7 ± 0.8 kcal/mol
- N=C(CCl)CCC(=N)C1=NC1=O: Ea = 17.8 ± 0.8 kcal/mol   energy change -46.9 ± 0.8 kcal/mol  (addition)
- [NH+]#CC1(C/C=C(\[NH-])CCl)NC1=O: Ea = 19.0 ± 0.8 kcal/mol   energy change +7.4 ± 2.2 kcal/mol  (addition)

CC(C)(C)C#CO
- CC(C)(C)C=C=O: Ea = 60.8 ± 0.3 kcal/mol   energy change -30.4 ± 0.3 kcal/mol
- CC1(C)C/C1=C\O: Ea = 86.2 ± 0.3 kcal/mol   energy change -5.9 ± 0.3 kcal/mol
- C.CC(C)=C=C=O: Ea = 92.2 ± 0.4 kcal/mol   energy change +0.1 ± 0.3 kcal/mol  (loss of methane)
- C#CO.C=C(C)C: Ea = 99.3 ± 0.3 kcal/mol   energy change +25.4 ± 0.3 kcal/mol